Computed activation energies (electronic energies, gas phase; relative to separate molecules; from a machine-learned potential, ±0.03 eV)

O1[CH:4]2[C-]([OH:3])[S+:5]12.O=C=C1O[C:2]1=[NH:1] → O=C=C1O[C@:2]1([NH2:1])[C@@H:4]1O[S:5]C1=[O:3] (two become one): broken O3-H6, C4-S5; formed N1-H6, C2-C4; Ea = 0.47 eV